Calculated reactions, lowest barriers found (gas phase, electronic energies; products apart; closed-shell steps only)

reaction, barrier, reaction energy (kcal/mol)
CCP(C)[C@@H](C)O[C@H](C)NC>>C=CP(C)CC.CNC(C)O,69.3 ± 0.8,+14.3 ± 0.8
CCP(C)[C@@H](C)O[C@H](C)NC>>C=COC(C)P(C)CC.CN,73.3 ± 0.8,+22.7 ± 0.8
CN1CC2OC=C(C#N)N1S2>>CN1C[C@@H]2O[C@H]1C(C#N)=NS2,39.8 ± 2.1,-23.0 ± 0.8
CN1CC2OC=C(C#N)N1S2>>CN(CC=S)/N=C(/C#N)C=O,43.0 ± 0.9,+5.7 ± 0.9
CN1CC2OC=C(C#N)N1S2>>CN1CC=[O+]C=C(C#N)N1[S-],62.5 ± 2.1,+49.0 ± 2.2
CN1CC2OC=C(C#N)N1S2>>C=NCC1OC=C(C#N)NS1,75.8 ± 0.8,-10.1 ± 0.8